Computed reactions and barriers (gas phase, no zero-point energy; products apart; closed-shell steps only; ±0.7 kcal/mol)

CC[C@:1]1([OH:2])[C@H](C)C/[C:3]1=C/F → CC[C:1](C(C)C/[CH:3]=C/F)=[O:2] (rearrangement): broken C1–C3, O2–H4; formed C3–H4; activation energy 74.7 kcal/mol, reaction energy -16.7 kcal/mol

CC[C@:1]1([OH:2])/C(=C\F)C[C@@H:3]1C → CC[C:1](/C(=C\F)C[CH2:3]C)=[O:2] (rearrangement): broken C1–C3, O2–H4; formed C3–H4; activation energy 76.4 kcal/mol, reaction energy -17.1 kcal/mol

C[C@H]1C/C(=C/F)[C@:2]1([CH2:1]C)[OH:3] → CC1C/C(=C/F)[C:2]1=[O:3].C[CH3:1] (loss of ethane): broken C1–C2, O3–H4; formed C1–H4; activation energy 90.5 kcal/mol, reaction energy 11.1 kcal/mol

CC[C@]1(O)/C(=C\F)[CH2:1][C@@H:2]1[CH3:3] → CCC(O)(/C(=C\F)[CH3:1])[CH:2]=[CH2:3] (rearrangement): broken C1–C2, C3–H4; formed C1–H4; activation energy 95.6 kcal/mol, reaction energy -0.3 kcal/mol

C[C@H]1C/[C:2](=[CH:3]/F)[C@@]1(O)C[CH3:1] → C[C@H]1C[C@H:2]2[C@@]1(O)C[CH2:1][C@H:3]2F (rearrangement): broken C1–H4; formed C1–C3, C2–H4; activation energy 104.7 kcal/mol, reaction energy 2.1 kcal/mol